Easiest reactions found, calculated (gas phase, electronic energies; reactants and products apart; closed-shell steps only)

Reactions of F.N#Cc1ccc(C2C=CCC2)cc1

| product | reaction energy (kcal/mol) | barrier (kcal/mol) |
|---|---|---|
| N#Cc1ccc([C@@H]2CC[C@H](F)C2)cc1 | -13.9 ± 1.0 | 43.9 ± 1.0 |
| N=C(F)c1ccc(C2C=CCC2)cc1 | -4.5 ± 1.0 | 46.5 ± 1.0 |
| N#Cc1ccc([C@@H]2CCC[C@H]2F)cc1 | -12.2 ± 1.0 | 46.7 ± 1.0 |
| N#Cc1ccc([C@@H]2CC[C@@H](F)C2)cc1 | -13.3 ± 1.0 | 48.9 ± 1.0 |
| N#CC1=CC[C@@](F)([C@@H]2C=CCC2)C=C1 | +19.4 ± 1.0 | 61.1 ± 1.0 |
| N#C[C@@H]1C=CC([C@@H]2C=CCC2)=C[C@H]1F | +25.2 ± 1.0 | 65.3 ± 1.0 |


Reactions of C1=CC(c2ccccc2)CC1.O=CO

| product | reaction energy (kcal/mol) | barrier (kcal/mol) |
|---|---|---|
| O=CO[C@@H]1CC[C@@H](c2ccccc2)C1 | -15.2 ± 0.6 | 37.2 ± 0.6 |


Reactions of C/C(O)=N/CN.OCC1NCO1

| product | reaction energy (kcal/mol) | barrier (kcal/mol) |
|---|---|---|
| C[C@@](O)(NCN)OC[C@@H]1NCO1 | -4.3 ± 0.8 | 29.2 ± 0.8 |
| C/C(=N/CN)N1COC1CO.O | +1.9 ± 0.8 | 39.5 ± 0.8 |


Reactions of C#CO/C(C)=C(\C)C#CCl

| product | reaction energy (kcal/mol) | barrier (kcal/mol) |
|---|---|---|
| C=C=C(C)C#CCl.C=C=O | -1.0 ± 0.7 | 47.4 ± 0.7 |
| CC1=C2C(Cl)=C[C]OC12C | +11.9 ± 0.8 | 57.0 ± 0.7 |
| C#CO[C@@H]1C[C@]1(C)C#CCl | +14.8 ± 0.7 | 77.9 ± 2.1 |


Reactions of CNC(=O)NC.CONC1=CC1

| product | reaction energy (kcal/mol) | barrier (kcal/mol) |
|---|---|---|
| CNC(O)(NC)C1C/C1=N\OC | -14.2 ± 0.8 | 27.4 ± 0.8 |
| CNC(O)(NC)N(OC)C1=CC1 | +11.3 ± 0.8 | 32.0 ± 0.9 |
| CNC(O)(NC)C1C/C1=N/OC | -16.1 ± 0.8 | 33.7 ± 0.9 |


Reactions of C/C(Cl)=C1/CCOCO1

| product | reaction energy (kcal/mol) | barrier (kcal/mol) |
|---|---|---|
| C=C=C1CCOCO1.Cl | +35.5 ± 0.6 | 74.4 ± 0.6 |
| C=C/C(OCO)=C(/C)Cl | +10.5 ± 0.6 | 78.2 ± 0.6 |
| C/C(Cl)=C1\OC1C.C=O | +46.2 ± 0.6 | 90.1 ± 0.6 |
| CC(Cl)=C=CCOCO | +29.4 ± 0.6 | 90.5 ± 0.6 |


Reactions of N.OC1C=CCC1

| product | reaction energy (kcal/mol) | barrier (kcal/mol) |
|---|---|---|
| N[C@@H]1CC[C@H](O)C1 | -13.9 ± 0.5 | 52.6 ± 0.5 |
| N[C@@H]1CC[C@@H](O)C1 | -13.5 ± 0.5 | 56.8 ± 0.5 |
| N[C@@H]1CCC[C@H]1O | -15.2 ± 0.5 | 59.7 ± 0.5 |


Reactions of BC.CC(=O)C1C=CCC1

| product | reaction energy (kcal/mol) | barrier (kcal/mol) |
|---|---|---|
| CB[C@@H]1CC[C@@H](C(C)=O)C1 | -30.7 ± 0.7 | -2.6 ± 0.7 |
| CB[C@@H]1CCC[C@H]1C(C)=O | -31.0 ± 0.7 | 46.1 ± 0.7 |
| CBCC1CCCCC1=O | -36.7 ± 0.7 | 80.7 ± 0.7 |